Loss of acetaldehyde, calculated (gas phase, no zero-point energy; products apart; closed-shell steps only)

barrier, reaction energy in kcal/mol
CC(Br)OC(=O)Br | CC=O.O=C(Br)Br | 46.0 ± 0.5 | +20.8 ± 0.5
CS[C@H](Br)C#C[C@H](C)O | C#CC(Br)SC.CC=O | 76.9 ± 0.6 | +15.8 ± 0.6
CC(O)OP | CC=O.OP | 47.1 ± 0.3 | +13.2 ± 0.3
CC(O)OC(C)(C)C#CF | CC(C)=C=C(O)F.CC=O | 37.7 ± 0.8 | -6.9 ± 0.7
C=C=CNC(C)O | C=C=CN.CC=O | 45.5 ± 0.5 | +15.2 ± 0.5
CCOC(C)=C=CO | CC#CCO.CC=O | 51.1 ± 0.3 | +12.0 ± 0.3